Loss of ethane, calculated barrier and reaction energy (electronic energies, gas phase; products apart; closed-shell steps only; ±3 kJ/mol)

barrier, reaction energy in kJ/mol
CCC(O)C(N)N → CC.NC(N)C=O: 376, 71
CCC(C)(C[SiH3])N(C)C → C=C(C[SiH3])N(C)C.CC: 396, 64
CCC(C)(O)C(C)(C)F → CC.CC(=O)C(C)(C)F: 381, 45
CCC(C)/C(O)=C(/C)S → C/C=C(\O)C(C)=S.CC: 266, 39
CCC(C)(C[SiH3])N(C)C → C/C(=C\[SiH3])N(C)C.CC: 401, 54
CC[SiH](NC)C(C)=O → C/N=[SiH]\C(C)=O.CC: 357, 209
CCC1=NC[C@@H](N)[C@@H]1CC → CC.CCC1=CC(N)C=N1: 349, 99
CCO/N=C(/F)C(C)S → C/C(S)=C(/F)N=O.CC: 330, 112
CCC(S)(CC)SC → CC.CCC(=S)SC: 319, 38